Computed reactions and barriers (gas phase, electronic energies; products apart, ions in contact; closed-shell steps only; machine-learned potential)

C/C(=C(/[O-])F)[CH2:1][OH:2]>>C/C(C(=O)F)=[CH:1]/[O-:2].[H:3][H:4]
broken C1–H3, O2–H4; formed H3–H4
Ea = 237 ± 2 kJ/mol; ΔE = +28 ± 2 kJ/mol

---

C=C(OC(C)[C:2](C)=[NH:3])[OH:1]>>C=C1O[C@H](C)[C@:2](C)([NH2:3])[O:1]1
broken O1–H4; formed O1–C2, N3–H4
Ea = 112 ± 3 kJ/mol; ΔE = -55 ± 3 kJ/mol

CC([CH:3](C)[O:2]C(O)=[CH2:1])=[NH:4]>>C/C(=[CH:3]\C)[NH:4][CH2:1]C(O)=[O:2]
broken O2–C3; formed C1–N4
Ea = 156 ± 3 kJ/mol; ΔE = -93 ± 3 kJ/mol

C=C(O)O[CH:1](C)C(C)=[NH:2]>>C=C(O)O/[C:1](C)=C(\C)[NH2:2]
broken C1–H3; formed N2–H3
Ea = 284 ± 3 kJ/mol; ΔE = +14 ± 3 kJ/mol

CC(O[C:2](O)=[CH2:1])C([CH3:3])=[NH:4]>>C[C@H]1O[C@H:2](O)[CH2:1][NH:4]C1=[CH2:3]
broken C3–H5; formed C1–N4, C2–H5
Ea = 305 ± 3 kJ/mol; ΔE = -26 ± 3 kJ/mol

C=C(OC(C)[C:2](=N)[CH3:3])[OH:1]>>C=C1OC(C)[C:2](=N)[O:1]1.[CH4:3]
broken O1–H4, C2–C3; formed O1–C2, C3–H4
Ea = 361 ± 3 kJ/mol; ΔE = +7 ± 3 kJ/mol

C=C(O)O[CH:1](C)[C:2](C)=[NH:3]>>C=C(O)O[CH2:1]C.C[C:2]#[N:3]
broken C1–C2, N3–H4; formed C1–H4
Ea = 426 ± 9 kJ/mol; ΔE = +24 ± 3 kJ/mol

---

F/C(=N/[NH2:1])[CH:2]1C[O:3]1>>F/C(N=[NH:1])=[CH:2]/C[OH:3]
broken N1–H4, C2–O3; formed O3–H4
Ea = 132 ± 2 kJ/mol; ΔE = -18 ± 2 kJ/mol

N/N=C(/F)[CH:1]1[CH2:2][O:3]1>>N/N=C(/F)[C:1]([CH3:2])=[O:3]
broken C1–H4, C2–O3; formed C2–H4
Ea = 270 ± 9 kJ/mol; ΔE = -127 ± 2 kJ/mol

---

CC(N=C=S)C(=[CH2:1])[N:2](C)[OH:3]>>CC(N=C=S)/C([CH2:1][OH:3])=[N:2]/C
broken N2–O3; formed C1–O3
Ea = 218 ± 3 kJ/mol; ΔE = -132 ± 3 kJ/mol

---

CC(C)(/[CH:2]=[N:1]/C)[PH:3]O>>CC1(C)[CH:2]([NH:1]C)[P:3]1O
broken P3–H4; formed N1–H4, C2–P3
Ea = 201 ± 9 kJ/mol; ΔE = +35 ± 2 kJ/mol

C/N=C/[C:1](C)(C)[PH:2][OH:3]>>C/N=C/[CH:1](C)C.[PH:2]=[O:3]
broken C1–P2, O3–H4; formed C1–H4
Ea = 326 ± 2 kJ/mol; ΔE = +128 ± 2 kJ/mol

C/N=C/[C:1](C)([CH3:2])[PH:3]O>>C/N=C/[C:1](C)=[P:3]/O.[CH4:2]
broken C1–C2, P3–H4; formed C2–H4
Ea = 344 ± 9 kJ/mol; ΔE = +58 ± 2 kJ/mol

---

CCC(C)(C)[C:1]([SiH3])([CH3:2])[NH2:3]>>CCC(C)(C)[C:1]([SiH3])=[NH:3].[CH4:2]
broken C1–C2, N3–H4; formed C2–H4
Ea = 321 ± 9 kJ/mol; ΔE = +44 ± 3 kJ/mol

CC[C:1](C)([CH3:2])[C:3](C)(N)[SiH3:4]>>CC[C:1](C)([C:3](C)(N)[CH3:2])[SiH3:4]
broken C1–C2, C3–Si4; formed C1–Si4, C2–C3
Ea = 428 ± 9 kJ/mol; ΔE = -8 ± 3 kJ/mol

---

COC(/C(F)=[CH:2]\Br)=[C:1]=N>>COC1=C(F)[CH:2](Br)[C:1]1=N
formed C1–C2
Ea = 102 ± 3 kJ/mol; ΔE = -64 ± 3 kJ/mol

COC(=C=[NH:1])/C(F)=[CH:2]\Br>>CO/C(C#[N:1])=C(\F)[CH2:2]Br
broken N1–H3; formed C2–H3
Ea = 172 ± 3 kJ/mol; ΔE = -131 ± 3 kJ/mol

COC(=C=[NH:1])/[C:2](=C\Br)[F:3]>>COC(C#[N:1])=[C:2]=CBr.[FH:3]
broken N1–H4, C2–F3; formed F3–H4
Ea = 250 ± 3 kJ/mol; ΔE = -23 ± 3 kJ/mol

N=C=[C:3](/C(F)=[CH:4]\Br)[O:2][CH3:1]>>N=C=[C:3]=C(F)[CH2:4]Br.[CH2:1]=[O:2]
broken C1–H5, O2–C3; formed C4–H5
Ea = 251 ± 3 kJ/mol; ΔE = +54 ± 3 kJ/mol

COC(=C=[NH:1])/C(F)=[CH:2]\Br>>CO/C(C#[N:1])=C(/F)[CH2:2]Br
broken N1–H3; formed C2–H3
Ea = 252 ± 3 kJ/mol; ΔE = -131 ± 3 kJ/mol

CO[C:1](/C(F)=C\Br)=[C:2]=[NH:3]>>CO[C:1]1(/C(F)=C\Br)[CH:2]=[N:3]1
broken N3–H4; formed C1–N3, C2–H4
Ea = 256 ± 3 kJ/mol; ΔE = +41 ± 3 kJ/mol

---

CN[C:1]1=C[CH:2]1/N=N\C(=N)F>>CN[C:1]/C=[CH:2]/N=N\C(=N)F
broken C1–C2
Ea = 92 ± 3 kJ/mol; ΔE = +1 ± 3 kJ/mol